Easiest reactions found, calculated (electronic energies, gas phase; products apart; from a machine-learned potential, ±0.04 eV)

reaction, reaction energy, barrier (eV)
O=C(O)CCC(=O)C(=O)CCCl>>O=C1CC=C(O)OC1(O)CCCl  0.84  1.92
O=C(O)CCC(=O)C(=O)CCCl>>O=C(CCCl)C1=CCC(O)(O)O1  0.74  2.07
O=C(O)CCC(=O)C(=O)CCCl>>O=C1CCC(O)(C(=O)CCCl)O1  -0.01  2.07
O=C(O)CCC(=O)C(=O)CCCl>>O=C(CCCl)C1(O)CC=C(O)O1  0.94  2.37
O=C(O)CCC(=O)C(=O)CCCl>>C=CC(=O)C(=O)CCC(=O)O.Cl  0.78  2.60
O=C(O)CCC(=O)C(=O)CCCl>>O=C(O)CCC(=O)/C(O)=C\CCl  0.34  3.05
O=C(O)CCC(=O)C(=O)CCCl>>O=C(O)C/C=C(/O)C(=O)CCCl  0.44  3.08
O=C(O)CCC(=O)C(=O)CCCl>>O=C(O)CCC(=O)/C(O)=C/CCl  0.11  3.15